Calculated relative energies of isomers, eV (gas phase, electronic energies; best shapes found; ±0.03 eV)

C[C@H]1C[C@@]2(N)C[C@@H]1[C@@H](C)O2  0.00
C=CC[C@@]1(N)CC[C@@H](C)O1  0.58
C=CCC(=N)OC(C)CC  0.76
C=CCC(=N)CCC(C)O  0.94
C=CCCC(N)(O)CC=C  1.21

CCCCN(S)C=O  0.00
CC1COCN(S)C1  0.60
CCC1CN(S)CO1  0.73
CC/C=C\N(S)CO  1.13
C/C=C/CN(S)CO  1.17

CC[C@@H](OC)[C@H]1S[C@@H]1N  0.00
CCC(/C=C(/N)S)OC  0.08
CC[C@@H](OC)[C@@H](S)C=N  0.15
CC[C@@H](OC)[C@@H](N)C=S  0.26
CC[C@@H](OC)[C@@H]([S-])C=[NH2+]  0.77

BOC(=O)C(C)CC#N  0.00
C[C@@H]1[C@H]2C=NBO[C@@]12O  0.36
BOC(=O)C(C)C=C=N  1.18
BO[C@@]1(O)[C@H](C)[C@H]1C#N  1.32
BOC(O)(C=C)C=C=N  2.15